Computed barriers for different R in [R]C1CCN1 (retro-[2+2] cycloaddition) (gas phase, electronic energies; products apart; closed-shell steps only; lowest routes found)

R = 4-methoxyphenyl: COc1ccc(C2CCN2)cc1 → C=Cc1ccc(OC)cc1.C=N

R,barrier / kJ/mol,reaction energy / kJ/mol
dimethylamino,213 ± 2,55 ± 2
H,237 ± 8,56 ± 1
mercapto,246 ± 9,66 ± 1
2-oxopropyl,247 ± 9,68 ± 2
oxiranyl,249 ± 9,62 ± 2
tert-butyl,250 ± 9,67 ± 2
4-methoxyphenyl,251 ± 9,55 ± 4
isopropyl,251 ± 9,68 ± 2
difluoromethyl,252 ± 9,67 ± 2
cyanomethyl,252 ± 9,69 ± 2
carboxymethyl,252 ± 9,72 ± 2
amino,253 ± 8,65 ± 1
4-methylphenyl,254 ± 9,56 ± 3
vinyl,254 ± 9,47 ± 2
methoxy,254 ± 9,67 ± 2
4-(trifluoromethyl)phenyl,257 ± 9,59 ± 4
benzyl,264 ± 9,69 ± 3
hydroxymethyl,264 ± 9,78 ± 2
2-thienyl,271 ± 9,51 ± 3
4-pyridyl,275 ± 9,58 ± 3
phenoxy,278 ± 9,81 ± 3